Isomers, calculated energies in kJ/mol (gas phase, no zero-point energy; best shapes found; from a machine-learned potential, ±3 kJ/mol)

isomer,energy
CCCC(O)(Cl)C(=N)CC,0
CCCC(Cl)(OC)C(C)=N,36
CC[C@@H](Cl)[C@H](OC)C(C)=N,51

isomer,energy
C[C@@H]1C[C@H](C)O[C@H]1Br,0
C=CCC(C)OCBr,100
C[C@H]1C[C@@H](OCBr)C1,116